Isomers, calculated energies in kcal/mol (gas phase, no zero-point energy; best shapes found; from a machine-learned potential, ±0.6 kcal/mol)

C=C(S)C(F)=S  0.0
C=C(F)C(=S)S  0.6
C=C1SC1(F)S  18.7
FC1(S)CC1=S  28.9
F[C@@]12C[C@]1(S)S2  39.5

C=NC(=O)C(N)NC  0.0
CNN(C)C(=O)C=N  10.7
CN1C(=O)C(N)N1C  13.8
C=NN(C)C(N)C=O  23.2
C=NN(C)/C(O)=C\N  28.1

C/C(S)=C(/C#N)C(N)N=N  0.0
C/C(S)=C1\C(=N)NC1N=N  12.8
C/C([S-])=C1\C(=N)[NH+]=NC1N  14.1
CC(=S)C(=C=N)C(N)N=N  17.2
CC(=C=C=N)SN/N=C/N  35.0

C=C1CN=C1C#CC  0.0
C=C1C=NC1=C=CC  6.1
C=C=C(C#CC)N=C  11.0
C=C=C=C1NCC1=C  12.7
C=C=C=C=NCC=C  13.8
C#CCN=C=C=CC  21.5
CC#CC1=NC=C1C  27.9

OCC1(Cl)C=CC=[NH+]1  0.0
OCC1C=C[NH+]=C1Cl  0.4
C=C1[NH+]=C(Cl)C1CO  29.2

CC(C=S)(C=C=S)CC=N  0.0
C#CS[C@@H]1S[C@]1(C)CC=N  10.7
C#CS/C(S)=C(/C)CC=N  13.9
C#CSC(S)/C(C)=C\C=N  15.0
C#CSC(S)C(=C)CC=N  17.8
C[C@@]12CC(=N)C[C]S[C@@H]1S2  18.4